Lowest calculated barriers found (gas phase, electronic energies; products apart; machine-learned potential)

reaction, reaction energy, barrier (eV)
O=C(O)Nc1cccs1>>Nc1cccs1.O=C=O  0.10 ± 0.03  2.05 ± 0.03
O=C(O)Nc1cccs1>>OC(O)=Nc1cccs1  0.69 ± 0.03  2.19 ± 0.03
O=C(O)Nc1cccs1>>O.O=C=Nc1cccs1  0.99 ± 0.03  2.45 ± 0.03
O=C(O)Nc1cccs1>>O=C(O)/N=C1/CC=CS1  0.61 ± 0.03  3.35 ± 0.03
O=C(O)Nc1cccs1>>O=C(O)N1[C@@H]2C=CS[C@@H]21  1.60 ± 0.03  3.35 ± 0.03
O=C(O)Nc1cccs1>>[O-]/C(O)=N\c1ccc[sH+]1  2.61 ± 0.03  3.61 ± 0.03
O=C(O)Nc1cccs1>>C=C=CC(=S)NC(=O)O  1.69 ± 0.03  4.51 ± 0.03
OC/C=C/CCP>>OCC1CCCP1  -0.98 ± 0.02  2.37 ± 0.02
OC/C=C/CCP>>OCCC1CCP1  -0.25 ± 0.02  3.22 ± 0.02
OC/C=C/CCP>>C=C=CCCP.O  0.95 ± 0.02  3.49 ± 0.02
OC/C=C/CCP>>C=C/C=C/CP.O  0.26 ± 0.02  3.56 ± 0.02
CSN(C(=O)O)N(C)C>>CSNN(C)C.O=C=O  -0.06 ± 0.03  1.72 ± 0.03
CSN(C(=O)O)N(C)C>>C=NC.C[SH+]/N=C(\[O-])O  0.98 ± 0.03  1.92 ± 0.03
CSN(C(=O)O)N(C)C>>C=S.CN(C)NC(=O)O  0.64 ± 0.03  2.91 ± 0.03
COC(=O)N(C(=O)O)c1ccc(C#N)cc1>>COC(=O)/N=C1\C=CC(C#N)=CC1.O=C=O  0.91 ± 0.05  2.19 ± 0.05
COC(=O)N(C(=O)O)c1ccc(C#N)cc1>>C=O.N#Cc1ccc(N([C]O)C(=O)O)cc1  3.09 ± 0.05  4.31 ± 0.05